Calculated relative energies of isomers, kcal/mol (electronic energies, gas phase; best shapes found; ±0.6 kcal/mol)

NC(=O)CC(=S)OCF < N/C(O)=C\C(=S)OCF < NC(=O)/C=C(\S)OCF < O=C1CC(OCF)SN1 < N=C(O)CC(=S)OCF
0.0, 7.3, 10.1, 12.3, 12.6

---

CC1=CCC2=NOCC2S1 < CC1=CCC(N=O)=C(C)S1 < CC1=C[C@@H]2ON=C2[C@H](C)S1 < C=C=CC/C(N=O)=C(/C)S < C=C/C(C)=[S+]/C(C)=C=N[O-]
0.0, 14.4, 22.8, 52.2, 62.8

---

[N-]=[N+]=NCCC(N)=O < N=N/N=C/CC(N)=O < [N-]=[N+]=NCCC(=N)O < [N-]=[N+]1NCCC(=O)N1
0.0, 11.8, 12.1, 42.4

---

C[C@@H]1[SiH2]N(C)[C@H]2C[C@@H]12 < C=C/C=C(/C)N(C)[SiH3] < C=CC/C=C/N(C)[SiH3] < C=C/C=C\CN(C)[SiH3] < C=C[C@@H]1C[C@@H]1N(C)[SiH3] < C=CC1[CH-]C1[NH+](C)[SiH3]
0.0, 9.2, 12.3, 15.3, 21.6, 92.8